Isomers, calculated energies in kcal/mol (gas phase, no zero-point energy; best shapes found; from a machine-learned potential, ±0.6 kcal/mol)

| isomer | energy |
|---|---|
| CC[C@@H]1CC[C@@H](C)C1=N | 0.0 |
| CC[C@@H]1CC[C@H](C)C1=N | 0.7 |
| CCC1CCC(C)=C1N | 1.2 |
| CCCCCC(C)=C=N | 27.1 |

| isomer | energy |
|---|---|
| FC(F)(F)CC(Br)c1ccco1 | 0.0 |
| FC(F)(F)C/C=C1/C=CC(Br)O1 | 8.7 |
| O/C=C\C=C=C(Br)CC(F)(F)F | 37.0 |
| FC(F)(F)[C@@H]1[C@H](Br)[C@@]12C=CCO2 | 37.9 |

| isomer | energy |
|---|---|
| NN(CC=O)C(=O)O | 0.0 |
| C/C(=N/C(=O)O)ON | 14.8 |
| NOC1CN=C(O)O1 | 27.5 |
| NOC1COC(O)=N1 | 29.9 |
| NOC/C=N\C(=O)O | 29.9 |
| NOC1CN1C(=O)O | 41.0 |
| NO/C=C/N=C(O)O | 43.4 |

| isomer | energy |
|---|---|
| CC1=CC/C1=N\N | 0.0 |
| CC1=C(N=N)CC1 | 3.4 |
| C=CC(C)=C=NN | 6.5 |
| C/C=C(/C)[C]N=N | 12.6 |
| CC1=CC=C1NN | 45.8 |